Lowest calculated barriers found (electronic energies, gas phase; products apart; closed-shell steps only; ±0.6 kcal/mol)

reaction, barrier, reaction energy (kcal/mol)
C/N=C(/F)N1CCC1>>C=N/C(F)=N/CCC  59.9  -8.6
O=C1CNC2CC2=N1>>C=N.O=C=NC1=CC1  52.6  26.0
O=C1CNC2CC2=N1>>OC1=CNC2CC2=N1  70.8  11.8